Lowest calculated barriers found (gas phase, electronic energies; reactants and products apart; closed-shell steps only; machine-learned potential)

Reactant: CC(C)(F)C(=O)CCl
Product: C=C(C)C(=O)CCl.F
Reaction energy: 14.0 ± 0.6 kcal/mol
Barrier: 61.2 ± 0.6 kcal/mol

Reactant: CC(C)(F)C(=O)CCl
Product: CC(C)(F)/C(O)=C\Cl
Reaction energy: 10.0 ± 0.6 kcal/mol
Barrier: 67.8 ± 0.6 kcal/mol

Reactant: CC(C)(F)C(=O)CCl
Product: C=C(C)F.O=CCCl
Reaction energy: 29.6 ± 0.6 kcal/mol
Barrier: 85.7 ± 0.6 kcal/mol

Reactant: CC(C)(F)C(=O)CCl
Product: C[C@@]1(F)C[C@]1(O)CCl
Reaction energy: 19.5 ± 0.6 kcal/mol
Barrier: 85.9 ± 2.1 kcal/mol

Reactant: CC(C)(F)C(=O)CCl
Product: CC(C)(CCl)C(=O)F
Reaction energy: -14.1 ± 0.6 kcal/mol
Barrier: 89.2 ± 0.6 kcal/mol

Reactant: C[C@@]1(Cl)OCN[C@@H]1Br
Product: Br.CC1(Cl)C=NCO1
Reaction energy: 7.6 ± 0.6 kcal/mol
Barrier: 20.9 ± 0.6 kcal/mol

Reactant: C[C@@]1(Cl)OCN[C@@H]1Br
Product: C=NC(Br)C(C)=O.Cl
Reaction energy: 13.6 ± 0.6 kcal/mol
Barrier: 27.7 ± 0.6 kcal/mol

Reactant: C[C@@]1(Cl)OCN[C@@H]1Br
Product: C=C1OCNC1Br.Cl
Reaction energy: 17.1 ± 0.6 kcal/mol
Barrier: 34.2 ± 0.6 kcal/mol

Reactant: C[C@@]1(Cl)OCN[C@@H]1Br
Product: C=C(Cl)C(Br)NCO
Reaction energy: 10.1 ± 0.6 kcal/mol
Barrier: 73.9 ± 0.6 kcal/mol

Reactant: C[C@@]1(Cl)OCN[C@@H]1Br
Product: C/C(Cl)=C(\Br)NCO
Reaction energy: 9.3 ± 0.6 kcal/mol
Barrier: 86.0 ± 2.1 kcal/mol

Reactant: C1=CCC=CC1.O[C@@H]1O[C@]1(Cl)Br
Product: Cl[C@]1(Br)O[C@H]1O[C@H]1CC=CCC1
Reaction energy: -13.2 ± 0.8 kcal/mol
Barrier: 50.5 ± 0.8 kcal/mol